Calculated relative energies of isomers, kJ/mol (gas phase, no zero-point energy; best shapes found; ±3 kJ/mol)

C=C/C=N/C(C)(O)C(C)=O < CC(=O)C(C)(O)N1C=CC1 < C[C@@H]1O[C@H]2C=CN2[C@]1(C)O < C/C(O)=C(\C)OC1C=NC1 < C/C(O)=C(/C)OC1C=NC1
0, 92, 96, 152, 168

CSCC(=O)C(C)S < CSC[C@@]1(O)S[C@@H]1C < CS/C=C(/O)C(C)S < CSC/C(O)=C(/C)S
0, 32, 44, 46